Computed reactions, easiest found (gas phase, electronic energies; relative to the pair in contact; products in contact; closed-shell steps only; machine-learned potential)

{
  "reactant": "O=CCc1ccc(Cl)cc1.[F-]",
  "reactions_kcal_mol": [
    {
      "product": "F.[O-]/C=C/c1ccc(Cl)cc1",
      "barrier": 1.6,
      "reaction_energy": -7.7,
      "error": 0.8,
      "type": "hydrogen transfer between molecules"
    },
    {
      "product": "F.[O-]/C=C\\c1ccc(Cl)cc1",
      "barrier": 1.8,
      "reaction_energy": -10.5,
      "error": 0.8,
      "type": "hydrogen transfer between molecules"
    },
    {
      "product": "[O-]C(CF)c1ccc(Cl)cc1",
      "barrier": 80.2,
      "reaction_energy": 17.8,
      "error": 0.8
    }
  ]
}

---

{
  "reactant": "CC(=O)CO.[Cl-]",
  "reactions_kcal_mol": [
    {
      "product": "C.O=C(Cl)C[O-]",
      "barrier": 75.5,
      "reaction_energy": 45.2,
      "error": 0.4
    },
    {
      "product": "CCl.O=[C-]CO",
      "barrier": 112.9,
      "reaction_energy": 79.2,
      "error": 2.0,
      "type": "substitution at carbon"
    }
  ]
}

---

{
  "reactant": "C[S-].O=CCc1ccccc1",
  "reactions_kcal_mol": [
    {
      "product": "CSC([O-])Cc1ccccc1",
      "barrier": 3.1,
      "reaction_energy": -0.3,
      "error": 0.8,
      "type": "addition"
    },
    {
      "product": "C=C[O-].CSc1ccccc1",
      "barrier": 42.7,
      "reaction_energy": 12.1,
      "error": 0.8,
      "type": "substitution at carbon"
    },
    {
      "product": "C=C=O.C[S-].c1ccccc1",
      "barrier": 87.2,
      "reaction_energy": 21.6,
      "error": 0.8,
      "type": "loss of ketene"
    },
    {
      "product": "CS[C@@H]1[CH-][C@@H]2C=CC=C[C@H]2O1",
      "barrier": 102.9,
      "reaction_energy": 71.8,
      "error": 0.8
    }
  ]
}